Calculated relative energies of isomers, eV (gas phase, no zero-point energy; best shapes found; from a machine-learned potential, ±0.04 eV)

isomer,energy
CCC1(O)CCCC([SiH3])=N1,0.00
CCC/C([SiH3])=N\C(=O)CC,0.16
CCC(=O)CCCC(=N)[SiH3],0.27

---

isomer,energy
OCC(CO)c1ccc(C(F)(F)F)cc1,0.00
OC[C@@H]1CO[C@@]12C=CC(C(F)(F)F)=CC2,1.79
OCC(CO)[C@]12[C@@H]3[C@H]1C(C(F)(F)F)=C[C@@H]32,3.03